Loss of acetaldehyde: 12 computed examples (electronic energies, gas phase; products apart; closed-shell steps only; from a machine-learned potential)

(reaction energy; kJ/mol)
C[C@@H](O)CN[C@@H](C)O | CC(O)CN.CC=O | 46 ± 2
C=CO/C(C)=C/CC | C=C=CCC.CC=O | 85 ± 1
CC(O)/N=C1/CN1 | CC=O.N=C1CN1 | 57 ± 2
CCNC(CBN)C(C)=O | CC/N=C\CBN.CC=O | 101 ± 3
C=CO/C=C/C | C#CC.CC=O | 74 ± 1
C=CO/C(C)=C/CC | CC#CCC.CC=O | 71 ± 1
CC(O)CC=N | CC=N.CC=O | 55 ± 2
C=COC1(C(=O)O)COCN1 | CC=O.O=C(O)C1=NCOC1 | -1 ± 3
C#CNC(Br)C(C)=O | C#C/N=C\Br.CC=O | 109 ± 2
CC(O)CC=N | C=CN.CC=O | 67 ± 2
C=COCCOOCl | C=COOCl.CC=O | 22 ± 2
ClC1OCCO1 | CC=O.O=CCl | 25 ± 2